C#C[SiH2]Cl with 5 partners: lowest computed barriers found (gas phase, no zero-point energy; reactants and products apart; ±0.5 kcal/mol)

| partner | products | barrier (kcal/mol) | reaction energy (kcal/mol) |
|---|---|---|---|
| methylborane | C=C(BC)[SiH2]Cl | -1 | -44 |
| hydroxyborane | C=C(BO)[SiH2]Cl | 16 | -44 |
| hydrogen sulfide | C#C[SiH2]S.Cl | 38 | 9 |
| silane | C#C[SiH3].[SiH3]Cl | 47 | 1 |
| trimethylamine | C=C(CN(C)C)[SiH2]Cl | 51 | -34 |